Calculated reactions, lowest barriers found (gas phase, no zero-point energy; reactants and products apart; closed-shell steps only; machine-learned potential)

# BO.CS(=O)(=O)C=N
- CS(=O)(=O)CNBO: Ea = 13 ± 1 kcal/mol   energy change -62 ± 1 kcal/mol  (addition)
- C=N.CS(=O)OBO: Ea = 24 ± 1 kcal/mol   energy change -37 ± 1 kcal/mol
- CS(=O)(=CN)OBO: Ea = 30 ± 1 kcal/mol   energy change -15 ± 1 kcal/mol  (addition)
- BOC(N)S(C)(=O)=O: Ea = 41 ± 1 kcal/mol   energy change -18 ± 1 kcal/mol  (addition)

# N=CCF.NN
- NNC(N)CF: Ea = 38 ± 1 kcal/mol   energy change -22 ± 1 kcal/mol  (addition)
- F.N=CCNN: Ea = 59 ± 1 kcal/mol   energy change -8 ± 1 kcal/mol

# C=NC(N)(ON)C(C)(Cl)Cl
- C/N=C(\N)C(C)(Cl)Cl.N=O: Ea = 45 ± 1 kcal/mol   energy change 20 ± 1 kcal/mol
- CC(Cl)(Cl)C1(N)NCNO1: Ea = 48 ± 1 kcal/mol   energy change -13 ± 1 kcal/mol
- C/N=C(/N)C(C)(Cl)Cl.N=O: Ea = 50 ± 1 kcal/mol   energy change 27 ± 2 kcal/mol
- C=NC(N)(ON)C(=C)Cl.Cl: Ea = 55 ± 1 kcal/mol   energy change 20 ± 1 kcal/mol  (loss of hydrogen chloride)
- C=NC(=N)C(C)(Cl)Cl.NO: Ea = 58 ± 1 kcal/mol   energy change 16 ± 1 kcal/mol

# C=C1[C@]2(C)P[C@]12C
- C=C=C(C)C(C)=P: Ea = 46 ± 2 kcal/mol   energy change -10 ± 1 kcal/mol
- C=CC1(C)P=C1C: Ea = 54 ± 1 kcal/mol   energy change -15 ± 1 kcal/mol
- C=C1PC(C)=C1C: Ea = 57 ± 1 kcal/mol   energy change -26 ± 1 kcal/mol